Calculated reaction energies (gas phase, electronic energies; reactants and products apart; closed-shell steps only; machine-learned potential)

product, reaction energy (kcal/mol)

From CC(N)(OC=N)[SiH2]O
CC(=N)[SiH2]O.NC=O	5.3 ± 0.6
CC([NH2+][SiH2][O-])OC=N	10.7 ± 0.6

---

From C#CC(=C=CN)[SiH2]CO
C#C/C(=C\C=[NH2+])[SiH2]C[O-]	23.2 ± 2.1
C=C=C1[SiH2]CO/C1=C/N	-26.0 ± 0.6
C=C1C(C=N)=C1[SiH2]CO	1.0 ± 0.7
C=C=C(C#CN)[SiH2]CO	-0.7 ± 0.6
C#C/C=C(\C=N)[SiH2]CO	-18.5 ± 0.6
OC[SiH2]C1=C=CNC=C1	-22.5 ± 0.6

---

From CP(C)[C@H]1CC[C@H]1F
CP(C)C1C=CC1.F	19.5 ± 0.6
C=CF.C=CP(C)C	24.9 ± 0.6

---

From C/N=C1\CC1Br
C=C/C(Br)=N\C	-22.0 ± 0.4

---

From CC#C[C@H]1CC[C@H]1S
CC=C=CCCC=S	-1.0 ± 0.6

---

From C=C[C@H](COC)[C@@](C)(Br)CC
Br.C=CC(COC)/C(C)=C/C	21.6 ± 0.8
CC[C@](C)(Br)[C@@H]1CCCOC1	-23.6 ± 0.8
C=C[C@H](C)[C@@](C)(Br)CC.C=O	8.2 ± 0.8
COC[C@H]1CC[C@@H](C)[C@]1(C)Br	-18.9 ± 0.8

---

From CC1(C23N=S2N3)CS1.CC1N=C1CBr
CC1NC1(CBr)N1S2=NC12C1(C)CS1	-30.4 ± 1.0

---

From OC[C@H]1CC[C@@H]1Oc1ccccc1
CC/C(=C/CO)Oc1ccccc1	-3.5 ± 0.5

---

From N#C[C@H]1CC[C@@H]1F
N#C/C=C/CCF	-1.7 ± 0.5

---

From C=CC1(C)NO1.S=C1CC(Br)=N1
CC1(CCN2C(=S)C=C2Br)NO1	-15.5 ± 0.9

---

From CC(=O)N[C@H]1CC[C@@H]1Cl
C/C(O)=N\[C@H]1CC[C@@H]1Cl	12.0 ± 0.6
CC(=O)NC1=CCC1.Cl	21.0 ± 0.6
C=C(O)N[C@H]1CC[C@@H]1Cl	25.0 ± 0.6
C.O=C=N[C@H]1CC[C@@H]1Cl	16.3 ± 0.6
CC(=O)C(Cl)CCC=N	8.5 ± 0.6
CCC(Cl)/C=N/C(C)=O	3.4 ± 0.6
CC(=O)/N=C/CCCCl	3.9 ± 0.6

---

From N#Cc1ccc(C2CCC2)cc1
CC/C=C/c1ccc(C#N)cc1	-7.3 ± 0.8
C=C(CC)c1ccc(C#N)cc1	-6.3 ± 0.8
C=CC[C@@H]1[C@H]2C=C(C#N)C=C[C@H]21	32.1 ± 0.8